Ring opening, calculated (gas phase, no zero-point energy; machine-learned potential)

(barrier, reaction energy; kJ/mol)
CC(=S)[C@@]12C=C[C@@H]1C2 → CC(=S)C1=CC=CC1: 72 ± 9, -205 ± 2
S=C=C=NSC1C=CC12C=C2 → S=C=C=NS/C=C\C=C1C=C1: 143 ± 9, -26 ± 9
C/C(N)=C(/C)C1=CON1 → C/C(N)=C(/C)C(=N)C=O: 74 ± 3, -243 ± 3
F[C@@]1(S)[C@@H]2CO[C@@]1(N=S)N2 → FC(=[SH+])C1CO/C(=N/[S-])N1: 80 ± 9, -35 ± 9
N[C@@H]1N[C@H]1N=S → N/C=[NH+]\C=N\[S-]: 72 ± 9, -77 ± 9
CC1(/C=C/F)CC=N1 → C=C/N=C(C)/C=C/F: 136 ± 2, -34 ± 2